Easiest reactions found, calculated (gas phase, no zero-point energy; reactants and products apart; from a machine-learned potential)

**C=C=C1CC(=C=O)SC1=S**
* C#CC1=C(S)SC(=C=O)C1, activation energy 141 ± 3 kJ/mol, energy change 32 ± 3 kJ/mol  ([1,5] hydrogen shift)
* O=C=C1Cc2ccsc2S1, activation energy 158 ± 3 kJ/mol, energy change -144 ± 3 kJ/mol
* C=C=C(C#[S+])CC([S-])=C=O, activation energy 228 ± 9 kJ/mol, energy change 226 ± 9 kJ/mol  (ring opening)
* C=C=C1CC(=S)C(=O)C1=S, activation energy 236 ± 9 kJ/mol, energy change 10 ± 3 kJ/mol  ([1,3] shift of a group)
* C#C[C@@]12C[C@]1(C=O)SC2=S, activation energy 276 ± 3 kJ/mol, energy change 94 ± 3 kJ/mol
* C=C=C=c1sc(=C)c(=O)s1, activation energy 286 ± 3 kJ/mol, energy change -1 ± 3 kJ/mol  ([3,3] sigmatropic shift)
**BrCC1=CCCC1**
* Br.C=C1C=CCC1, activation energy 211 ± 2 kJ/mol, energy change 75 ± 2 kJ/mol  (loss of hydrogen bromide)
**C=C/C(CC)=N\C(Cl)OCF**
* CCC(=C/CCl)/N=C/OCF, activation energy 107 ± 3 kJ/mol, energy change -35 ± 3 kJ/mol  ([1,5] shift of a group)
* C=CC(CC)/N=C/Cl.O=CF, activation energy 194 ± 3 kJ/mol, energy change 7 ± 3 kJ/mol
* C=CC(F)(CC)/N=C/Cl.C=O, activation energy 227 ± 3 kJ/mol, energy change 63 ± 3 kJ/mol  (loss of formaldehyde)
* CCC1=CCN1C(Cl)OCF, activation energy 243 ± 3 kJ/mol, energy change 58 ± 3 kJ/mol  (ring closure (ring of 4))
* C=C=C(CC)/N=C/Cl.OCF, activation energy 274 ± 3 kJ/mol, energy change 139 ± 3 kJ/mol
* C=C=C(CC)/N=C\Cl.OCF, activation energy 275 ± 3 kJ/mol, energy change 135 ± 3 kJ/mol
* C=C.CC=C=NC(Cl)OCF, activation energy 297 ± 3 kJ/mol, energy change 155 ± 3 kJ/mol  (loss of ethylene)
**C[SiH2]/C=N/P.O=C/C=C\CF**
* C[SiH2]C(N=P)OC/C=C\CF, activation energy 120 ± 3 kJ/mol, energy change -4 ± 3 kJ/mol  (addition)
* C/[SiH]=C\N(P)C(O)/C=C\CF, activation energy 170 ± 3 kJ/mol, energy change 44 ± 3 kJ/mol  (addition)
**CC1C[SiH2]C(F)(F)N1**
* CC1C[SiH2]C(F)=N1.F, activation energy 189 ± 2 kJ/mol, energy change 42 ± 2 kJ/mol  (loss of hydrogen fluoride)
* CC1C[SiH]=C(F)N1.F, activation energy 210 ± 2 kJ/mol, energy change 158 ± 2 kJ/mol  (loss of hydrogen fluoride)
* CC1C[SiH-]C(F)(F)[NH2+]1, activation energy 282 ± 2 kJ/mol, energy change 211 ± 2 kJ/mol  (hydrogen shift)
**CCC1=C(O)CO[SiH2]P1O**
* CCC1=C(O)CO[SiH](O)P1, activation energy 190 ± 3 kJ/mol, energy change -122 ± 3 kJ/mol
* CCC1=P[SiH2]OC=C1O.O, activation energy 252 ± 3 kJ/mol, energy change 94 ± 3 kJ/mol  (loss of water)
* CCC1C(=O)CO[SiH2]P1O, activation energy 254 ± 3 kJ/mol, energy change -42 ± 3 kJ/mol  ([1,3] hydrogen shift)
* C.C=C1C(=O)CO[SiH2]P1O, activation energy 258 ± 3 kJ/mol, energy change 45 ± 3 kJ/mol  (loss of methane)
* CC.O=C1CO[SiH2]/C1=P/O, activation energy 302 ± 3 kJ/mol, energy change -14 ± 3 kJ/mol  (loss of ethane)
**C/C=C(\N)C(C)(O)S**
* C/C=C(\N)C(C)=S.O, activation energy 146 ± 2 kJ/mol, energy change 24 ± 2 kJ/mol  (loss of water)
* C/C=C(\N)C(C)=O.S, activation energy 173 ± 2 kJ/mol, energy change 15 ± 2 kJ/mol  (loss of hydrogen sulfide)
* C=C(O)/C(N)=C/C.S, activation energy 187 ± 2 kJ/mol, energy change 78 ± 2 kJ/mol  (loss of hydrogen sulfide)
* C=C(S)/C(N)=C/C.O, activation energy 273 ± 2 kJ/mol, energy change 60 ± 2 kJ/mol  (loss of water)
* C/C=C\N.CC(O)=S, activation energy 289 ± 9 kJ/mol, energy change 43 ± 2 kJ/mol
* C.C/C=C(\N)C(O)=S, activation energy 335 ± 2 kJ/mol, energy change 9 ± 2 kJ/mol  (loss of methane)
* C/C=C(\N)C(O)CS, activation energy 336 ± 2 kJ/mol, energy change 11 ± 2 kJ/mol
**CN/N=C(/C)F.NC#CNCS**
* C=C(F)N(NC)C([C]N)NCS, activation energy 190 ± 4 kJ/mol, energy change 37 ± 4 kJ/mol  (addition)